Calculated relative energies of isomers, eV (gas phase, electronic energies; best shapes found; from a machine-learned potential, ±0.03 eV)

C[C@H]1[C@H](C=N)SCC1(C)C  0.00
CS[C@H]1C=NC(C)(C)[C@H]1C  0.15
C=C(C)[C@@H](C)[C@H](C=N)SC  0.84
C=C(C)C(C)/C(=C\N)SC  0.86